[1,2] shift of a group, calculated barrier (gas phase, electronic energies; closed-shell steps only)

barrier in kcal/mol
- C=C[CH+]C(C)(C)C → C=CC(C)[C+](C)C: 3.0 ± 0.3
- C=C[CH+]C1CO1 → C=CC1C=[O+]C1: 15.4 ± 0.3
- C=C[CH+]C(C)=O → C=CC(C)C#[O+]: 15.8 ± 0.3
- CCC1CBC(=N)O1 → CCC1C[BH-](C#[NH+])O1: 23.5 ± 0.6
- C=C[CH+]C(F)F → C=CC(F)[CH+]F: 26.2 ± 0.4
- CSC1C(=O)OC([O-])=C1P(C)C → CSC1(P(C)C)C=C([O-])OC1=O: 57.8 ± 0.9
- CCCN(C#COC)CC → CCC[N+](=C=C(C)[O-])CC: 61.5 ± 0.8
- NOC1(O)CNCS1 → [O-][NH2+]C1(O)CNCS1: 63.7 ± 2.1
- C=CCCC(=O)OC(=O)C[N+](=O)[O-] → C=CCCC(=O)OC(=O)CON=O: 67.0 ± 0.9
- CCCC(=O)OC(=O)C[N+](=O)[O-] → CCCC(=O)OC(=O)CON=O: 67.3 ± 0.8
- CC(=O)OC(=O)C[N+](=O)[O-] → CC(=O)OC(=O)CON=O: 67.7 ± 0.7
- C#CCCC(=O)OC(=O)C[N+](=O)[O-] → C#CCCC(=O)OC(=O)CON=O: 68.4 ± 0.9